Computed reactions, easiest found (gas phase, electronic energies; products apart; closed-shell steps only; from a machine-learned potential)

{
 "reactant": "C[C@@H](N)[C@@H]1COCS1",
 "reactions_ev": [
  {
   "product": "C/C=C1/COCS1.N",
   "barrier": 2.77,
   "reaction_energy": 0.59,
   "error": 0.02,
   "type": "loss of ammonia"
  },
  {
   "product": "C=CC1COCS1.N",
   "barrier": 3.27,
   "reaction_energy": 0.76,
   "error": 0.02,
   "type": "loss of ammonia"
  },
  {
   "product": "CC(N)/C=C/OCS",
   "barrier": 3.28,
   "reaction_energy": 0.73,
   "error": 0.03
  },
  {
   "product": "C=C(SCO)C(C)N",
   "barrier": 3.46,
   "reaction_energy": 0.33,
   "error": 0.02
  },
  {
   "product": "C.N=CC1COCS1",
   "barrier": 3.81,
   "reaction_energy": 0.8,
   "error": 0.09,
   "type": "loss of methane"
  }
 ]
}


{
 "reactant": "O=CN(CS)Cc1ccc(F)cc1",
 "reactions_ev": [
  {
   "product": "C=S.O/C=N/Cc1ccc(F)cc1",
   "barrier": 1.66,
   "reaction_energy": 1.58,
   "error": 0.04
  },
  {
   "product": "O=C[NH+](C[S-])Cc1ccc(F)cc1",
   "barrier": 2.09,
   "reaction_energy": 1.8,
   "error": 0.04,
   "type": "[1,3] hydrogen shift"
  },
  {
   "product": "O=CN1CSC2(C=CC(F)=CC2)C1",
   "barrier": 2.73,
   "reaction_energy": 0.81,
   "error": 0.1
  },
  {
   "product": "C=C1C=CC(F)=CC1O/C=N\\CS",
   "barrier": 3.02,
   "reaction_energy": 2.26,
   "error": 0.04,
   "type": "[3,3] sigmatropic shift"
  },
  {
   "product": "FC1=C[C@@H]2C3=C[C@H]1O[C@H]2N(CS)C3",
   "barrier": 3.46,
   "reaction_energy": 2.94,
   "error": 0.04
  }
 ]
}